Calculated reactions, lowest barriers found (gas phase, no zero-point energy; products apart; closed-shell steps only; machine-learned potential)

# NC(=O)CBCO
- NC1(O)CBCO1: barrier 43.4 ± 0.5 kcal/mol, reaction energy 10.0 ± 0.5 kcal/mol
- N=C(O)CBCO: barrier 47.9 ± 0.5 kcal/mol, reaction energy 14.1 ± 0.5 kcal/mol  ([1,3] hydrogen shift)
- N/C(O)=C/BCO: barrier 50.2 ± 0.5 kcal/mol, reaction energy 10.4 ± 0.5 kcal/mol  ([1,3] hydrogen shift)
- CBCO.N=C=O: barrier 82.2 ± 0.6 kcal/mol, reaction energy 18.7 ± 0.5 kcal/mol  (loss of isocyanic acid)
# COC(=O)CBCN
- C=C=O.COBCN: barrier 18.8 ± 0.6 kcal/mol, reaction energy 7.5 ± 0.6 kcal/mol  (loss of ketene)
- COC1CB(CN)O1: barrier 48.5 ± 0.6 kcal/mol, reaction energy -12.0 ± 0.6 kcal/mol
- CO/C(O)=C/BCN: barrier 53.9 ± 0.6 kcal/mol, reaction energy 12.4 ± 0.6 kcal/mol  ([1,3] hydrogen shift)
# CBC(F)F
- CB(F)CF: barrier 20.9 ± 0.3 kcal/mol, reaction energy -51.9 ± 0.3 kcal/mol
- CC(F)BF: barrier 20.9 ± 0.3 kcal/mol, reaction energy -40.3 ± 0.3 kcal/mol
- B=C.FCF: barrier 63.5 ± 0.4 kcal/mol, reaction energy 44.0 ± 0.3 kcal/mol
- C/B=C/F.F: barrier 85.0 ± 0.4 kcal/mol, reaction energy 38.0 ± 0.3 kcal/mol  (loss of hydrogen fluoride)
# CBOC
- C=[O+][BH2-]C: barrier 63.5 ± 0.3 kcal/mol, reaction energy 50.2 ± 0.3 kcal/mol  ([1,3] hydrogen shift)
- CB1CO1.[H][H]: barrier 65.0 ± 0.3 kcal/mol, reaction energy 41.5 ± 0.3 kcal/mol  (loss of hydrogen)
- C=BOC.[H][H]: barrier 72.2 ± 0.3 kcal/mol, reaction energy 58.0 ± 0.3 kcal/mol  (loss of hydrogen)
- B1CO1.C: barrier 72.8 ± 0.3 kcal/mol, reaction energy 38.8 ± 0.3 kcal/mol  (loss of methane)
- C.CB=O: barrier 80.6 ± 0.3 kcal/mol, reaction energy -15.9 ± 0.3 kcal/mol  (loss of methane)
- B=O.CC: barrier 90.5 ± 2.0 kcal/mol, reaction energy 0.8 ± 0.3 kcal/mol  (loss of ethane)
# NC(=O)CBC1CCC1
- NC(=O)CB1CCCC1: barrier 24.2 ± 0.6 kcal/mol, reaction energy -31.2 ± 0.6 kcal/mol
- N=C(O)CBC1CCC1: barrier 45.3 ± 0.6 kcal/mol, reaction energy 11.7 ± 0.6 kcal/mol  ([1,3] hydrogen shift)
- N/C(O)=C/BC1CCC1: barrier 47.6 ± 0.6 kcal/mol, reaction energy 6.8 ± 0.6 kcal/mol  ([1,3] hydrogen shift)
- N.O=C=CBC1CCC1: barrier 66.5 ± 0.6 kcal/mol, reaction energy 22.3 ± 0.6 kcal/mol  (loss of ammonia)
# OCCBC1CCC1
- C=C.OBC1CCC1: barrier 19.5 ± 0.6 kcal/mol, reaction energy -18.8 ± 0.6 kcal/mol  (loss of ethylene)
- OCCB1CCCC1: barrier 28.5 ± 0.6 kcal/mol, reaction energy -31.5 ± 0.6 kcal/mol
- C=CBC1CCC1.O: barrier 52.7 ± 0.6 kcal/mol, reaction energy 8.9 ± 0.6 kcal/mol  (loss of water)